Isomers, calculated energies in kcal/mol (gas phase, electronic energies; best shapes found)

| isomer | energy |
|---|---|
| CCC(C)(C)O | 0.0 |
| CC(C)C(C)O | 2.4 ± 0.2 |
| CC(C)(C)CO | 3.2 ± 0.2 |

---

| isomer | energy |
|---|---|
| C=C/C(CS)=N\C=C/O | 0.0 |
| C=C1C(CS)=NC1CO | 12.0 ± 0.6 |
| C=C=C(CS)/N=C/CO | 21.3 ± 0.6 |
| C#C/C(CS)=N\CCO | 22.4 ± 0.6 |

---

| isomer | energy |
|---|---|
| CC(=O)CN[PH](C)=O | 0.0 |
| CC1CNOP(C)O1 | 49.6 ± 0.6 |
| CPONCC(C)=O | 69.5 ± 0.6 |
| CPON/C=C(\C)O | 79.6 ± 0.6 |
| C[P-]O[NH2+]CC(C)=O | 119.5 ± 0.6 |

---

| isomer | energy |
|---|---|
| OCOc1cccs1 | 0.0 |
| C=C=CC(=S)OCO | 28.2 ± 0.6 |
| C#CCC(=S)OCO | 33.2 ± 0.6 |
| C#CCC1(S)OCO1 | 54.4 ± 0.6 |